Addition, calculated (electronic energies, gas phase; relative to separate molecules; closed-shell steps only)

(barrier, reaction energy; kcal/mol)
- C=CCOCF.N[C@@H](O)[C@H](O)F → C[C@@H](COCF)O[C@H](F)[C@@H](N)O: 52 ± 1, -16 ± 1
- CC(C)(Br)C=N.NOC(O)F → CC(C)(Br)[C@@H](N)NO[C@@H](O)F: 46 ± 1, -18 ± 1
- BrC1=CNOC1.O=C(Br)PNO → ONP[C@@](O)(Br)[C@@H]1NOC=C1Br: 41 ± 1, -7 ± 1
- C=C(O)SOC.CC1CC=NP1 → COSC(=O)C[C@@H]1C[C@@H](C)PN1: 10 ± 1, -38 ± 1
- C/C(Cl)=C(\C)Br.C=C(ON)OP → C=C(Cl)[C@@](C)(Br)[C@@](C)(ON)OP: 44 ± 1, -21 ± 1
- C/C=N/C(=O)F.ClC1CBN1 → C/C=N/[C@@H](F)OB1C[C@@H](Cl)N1: 27 ± 1, -38 ± 1
- N#CC(=S)SN.N=C1CCBS1 → N=C=C(SN)SB1CCC(=N)S1: 45 ± 1, -20 ± 1
- Cl/C=C/C1CN1.O/C=C/NS → O[C@@H](/C=[NH+]\[S-])[C@@H](Cl)C[C@H]1CN1: 40 ± 2, -31 ± 1
- N=CC(=O)O.O[C@@H]1C[C@H]1SS → N=CC(O)(O)O[C@@H]1C[C@H]1SS: 38 ± 1, 0 ± 1
- C=C(Cl)C=O.[C-]#[N+]CC=N → CC(Cl)([C]/N=C\C=N)C=O: 36 ± 1, -3 ± 1
- CC1=C=NCN1.NCCC(F)Br → C[C@@]1([C@H](N)C[C@H](F)Br)C=NCN1: 19 ± 2, -69 ± 1
- C=COC(C)C.C=NC(=O)CC → CC/C(O)=N/C/C=C\OC(C)C: 25 ± 1, -21 ± 1
- C/C(N)=C(\N)F.N#CC1=CCN1 → CC(N)(C(=N)F)C(=N)C1=CCN1: 27 ± 1, -17 ± 1
- F/C=C1\C=CS1.NCC1=CSC1 → FC(NCC1=CSC1)C1=CCS1: 42 ± 1, -30 ± 1
- CC#CSCN.O=C1ONC2=C1C2 → CC([C]SCN)N1OC(=O)C2=C1C2: 47 ± 2, +12 ± 1